Calculated reactions, lowest barriers found (gas phase, no zero-point energy; products apart; from a machine-learned potential)

reaction, reaction energy, barrier (kcal/mol)
CO[C@@]1(F)C[C@@H](Br)C=N1 >> COC1=NC=C(Br)C1.F  12.5 ± 0.6  47.9 ± 0.6
CO[C@@]1(F)C[C@@H](Br)C=N1 >> COC1=CC(Br)C=N1.F  19.6 ± 0.6  50.7 ± 0.6
CO[C@@]1(F)C[C@@H](Br)C=N1 >> C=O.FC1=NCC(Br)C1  18.1 ± 0.6  54.5 ± 0.6
CO[C@@]1(F)C[C@@H](Br)C=N1 >> Br.COC1(F)C=CC=N1  24.1 ± 0.7  58.6 ± 0.7
CO[C@@]1(F)C[C@@H](Br)C=N1 >> C=CC(Br)/N=C(\F)OC  15.7 ± 0.6  68.6 ± 0.7
CO[C@@]1(F)C[C@@H](Br)C=N1 >> [C-]#[N+]C(F)(CCBr)OC  21.8 ± 0.6  79.5 ± 0.6
C=C[C@@]12CC(=O)[C@]1(C)C2 >> C=C1C/C(=C\C)CC1=O  -22.8 ± 0.4  26.6 ± 0.4
C=C[C@@]12CC(=O)[C@]1(C)C2 >> C/C=C1\C=C(C)C(=O)C1  -35.0 ± 0.4  41.6 ± 0.7
C=C[C@@]12CC(=O)[C@]1(C)C2 >> CC12CCC=C1CC2=O  -5.9 ± 0.4  59.5 ± 2.0
C=C[C@@]12CC(=O)[C@]1(C)C2 >> C=C1OCC=C2CC12C  26.3 ± 0.4  63.2 ± 0.4